Computed reactions, easiest found (gas phase, no zero-point energy; relative to separate molecules; products apart, ions in contact; closed-shell steps only; from a machine-learned potential)

Reactant: CN(P)CCO.ClC1=CCN=N1
Product: C[N+](=P)CCO.ClC1=N[N-]CC1
Reaction energy: +18.9 ± 2.2 kcal/mol
Barrier: 23.9 ± 2.2 kcal/mol

Reactant: CN(P)CCO.ClC1=CCN=N1
Product: CN(CCO)PC1(Cl)CCN=N1
Reaction energy: -29.4 ± 0.8 kcal/mol
Barrier: 26.9 ± 2.2 kcal/mol

Reactant: CN(P)CCO.ClC1=CCN=N1
Product: CN(P)CCON1NCC=C1Cl
Reaction energy: +25.4 ± 0.8 kcal/mol
Barrier: 52.4 ± 0.9 kcal/mol

Reactant: CN(P)CCO.ClC1=CCN=N1
Product: CN(P)CCOC1CNN=C1Cl
Reaction energy: -14.1 ± 0.8 kcal/mol
Barrier: 54.7 ± 0.8 kcal/mol

Reactant: CN(P)CCO.ClC1=CCN=N1
Product: CN(P)CCON1CCC(Cl)=N1
Reaction energy: +11.0 ± 0.8 kcal/mol
Barrier: 61.9 ± 2.2 kcal/mol

---

Reactant: C=C1C(C)=C[O+]1[B-]1(C#N)CO1
Product: C=C=C(C)/C=[O+]/[B-]1(C#N)CO1
Reaction energy: -18.1 ± 0.8 kcal/mol
Barrier: 22.4 ± 0.8 kcal/mol

Reactant: C=C1C(C)=C[O+]1[B-]1(C#N)CO1
Product: C=C=C(C)/C=[O+]\[B-]1(C#N)CO1
Reaction energy: -14.8 ± 0.8 kcal/mol
Barrier: 26.6 ± 0.8 kcal/mol

Reactant: C=C1C(C)=C[O+]1[B-]1(C#N)CO1
Product: C=C1OB(C#N)COC=C1C
Reaction energy: -53.6 ± 0.8 kcal/mol
Barrier: 29.9 ± 0.8 kcal/mol

---

Reactant: CC1=CC(C)(C)S[C@@H](C)[C@@H]1C
Product: C/C=C(C)/C(C)=C\C(C)(C)S
Reaction energy: +21.7 ± 0.8 kcal/mol
Barrier: 74.9 ± 0.8 kcal/mol

---

Reactant: CC(N)NC#CO
Product: CC=N.N=C=CO
Reaction energy: +3.5 ± 0.5 kcal/mol
Barrier: 37.3 ± 0.5 kcal/mol

Reactant: CC(N)NC#CO
Product: C/C(N)=[NH+]\[C-]=C\O
Reaction energy: +7.8 ± 0.5 kcal/mol
Barrier: 42.6 ± 0.5 kcal/mol

Reactant: CC(N)NC#CO
Product: C=CN.N=C=CO
Reaction energy: +6.5 ± 0.5 kcal/mol
Barrier: 45.1 ± 0.5 kcal/mol

Reactant: CC(N)NC#CO
Product: CC([NH3+])N=C=[C-]O
Reaction energy: +44.0 ± 0.5 kcal/mol
Barrier: 49.3 ± 0.5 kcal/mol

---

Reactant: CC(=O)C(C)(O)CN(C)C
Product: CN(C)C[C@@]1(C)O[C@]1(C)O
Reaction energy: +19.3 ± 0.7 kcal/mol
Barrier: 54.6 ± 0.7 kcal/mol

Reactant: CC(=O)C(C)(O)CN(C)C
Product: C.CC(=O)CN(C)C.[C-]#[O+]
Reaction energy: +16.5 ± 0.7 kcal/mol
Barrier: 75.4 ± 0.8 kcal/mol

Reactant: CC(=O)C(C)(O)CN(C)C
Product: CN1C[C@@](C)(O)[C@](C)(O)C1
Reaction energy: -4.5 ± 0.7 kcal/mol
Barrier: 79.1 ± 0.7 kcal/mol

Reactant: CC(=O)C(C)(O)CN(C)C
Product: CC(=O)C(C)=O.CN(C)C
Reaction energy: +16.6 ± 0.7 kcal/mol
Barrier: 89.0 ± 0.7 kcal/mol

Reactant: CC(=O)C(C)(O)CN(C)C
Product: CN(C)CC(C)(O)CC=O
Reaction energy: +7.8 ± 0.7 kcal/mol
Barrier: 92.9 ± 0.7 kcal/mol

Reactant: CC(=O)C(C)(O)CN(C)C
Product: C.CC(=O)C(=O)CN(C)C
Reaction energy: +15.7 ± 0.7 kcal/mol
Barrier: 98.2 ± 0.7 kcal/mol

---

Reactant: CC(=N)CCO.N=C=C(F)C=O
Product: C[C@@](N)(CCO)[C@@](F)(C#N)C=O
Reaction energy: -40.9 ± 0.8 kcal/mol
Barrier: 2.2 ± 0.8 kcal/mol

Reactant: CC(=N)CCO.N=C=C(F)C=O
Product: C/C(=C/CO)NC(F)(C=N)C=O
Reaction energy: -24.5 ± 0.8 kcal/mol
Barrier: 45.0 ± 0.8 kcal/mol

---

Reactant: C=C1C[Si]1(F)P.FCCC1=CN1
Product: C[C@@]1([C@H]2N=C2CCF)C[Si@]1(F)P
Reaction energy: -69.5 ± 0.8 kcal/mol
Barrier: 7.0 ± 0.8 kcal/mol

Reactant: C=C1C[Si]1(F)P.FCCC1=CN1
Product: FCCC1=N[C@@H]1C[C@@H]1C[Si@]1(F)P
Reaction energy: -67.0 ± 0.8 kcal/mol
Barrier: 7.1 ± 0.8 kcal/mol

Reactant: C=C1C[Si]1(F)P.FCCC1=CN1
Product: C[C@@]1([C@@H]2N=C2CCF)C[Si@@]1(F)P
Reaction energy: -68.3 ± 0.8 kcal/mol
Barrier: 7.4 ± 0.8 kcal/mol

Reactant: C=C1C[Si]1(F)P.FCCC1=CN1
Product: FC/C=C1\N[C@@H]1C[C@H]1C[Si@@]1(F)P
Reaction energy: -61.6 ± 0.8 kcal/mol
Barrier: 16.2 ± 0.8 kcal/mol

Reactant: C=C1C[Si]1(F)P.FCCC1=CN1
Product: C=C1C[Si](F)(P)[NH+]2[C-](CCF)C12
Reaction energy: -64.2 ± 0.8 kcal/mol
Barrier: 17.9 ± 0.8 kcal/mol

---

Reactant: NCC(S)C1CC1
Product: CC[C@@H]1S[C@@H]1CN
Reaction energy: -10.9 ± 0.5 kcal/mol
Barrier: 53.4 ± 0.5 kcal/mol

Reactant: NCC(S)C1CC1
Product: C=C(S)C1CC1.N
Reaction energy: +13.1 ± 0.5 kcal/mol
Barrier: 69.1 ± 0.6 kcal/mol

Reactant: NCC(S)C1CC1
Product: NC(CS)C1CC1
Reaction energy: -0.6 ± 0.5 kcal/mol
Barrier: 70.0 ± 0.5 kcal/mol

Reactant: NCC(S)C1CC1
Product: C=CCC(S)CN
Reaction energy: -5.2 ± 0.5 kcal/mol
Barrier: 70.2 ± 2.1 kcal/mol

Reactant: NCC(S)C1CC1
Product: NCC=C1CC1.S
Reaction energy: +32.1 ± 0.5 kcal/mol
Barrier: 76.1 ± 2.1 kcal/mol

Reactant: NCC(S)C1CC1
Product: CN.S=CC1CC1
Reaction energy: +21.8 ± 0.5 kcal/mol
Barrier: 76.8 ± 0.5 kcal/mol

Reactant: NCC(S)C1CC1
Product: C=N.SCC1CC1
Reaction energy: +23.5 ± 0.5 kcal/mol
Barrier: 104.4 ± 0.6 kcal/mol

---

Reactant: CO[C@@]1(C)[C@@H](C)CC=NN1C
Product: CO.[CH2-][N+]1=C(C)C(C)CC=N1
Reaction energy: +48.6 ± 0.8 kcal/mol
Barrier: 60.7 ± 0.8 kcal/mol

Reactant: CO[C@@]1(C)[C@@H](C)CC=NN1C
Product: C=N/N=C\C[C@H](C)[C@H](C)OC
Reaction energy: +15.6 ± 0.8 kcal/mol
Barrier: 82.3 ± 2.2 kcal/mol

Reactant: CO[C@@]1(C)[C@@H](C)CC=NN1C
Product: C/N=N/CC/C(C)=C(/C)OC
Reaction energy: +19.8 ± 0.8 kcal/mol
Barrier: 85.0 ± 0.8 kcal/mol

Reactant: CO[C@@]1(C)[C@@H](C)CC=NN1C
Product: CC[C@H]1CC=NN(C)[C@@]1(C)O
Reaction energy: -12.3 ± 0.8 kcal/mol
Barrier: 109.1 ± 2.2 kcal/mol

---

Reactant: C[C@@H]1CC(=C=S)[C@H](S)S1
Product: CC(S)CC(=C=S)C=S
Reaction energy: +7.9 ± 0.6 kcal/mol
Barrier: 40.1 ± 0.6 kcal/mol

Reactant: C[C@@H]1CC(=C=S)[C@H](S)S1
Product: C[C@@H]1C[C@@H](C#[S+])[C@H]([S-])S1
Reaction energy: +38.7 ± 2.1 kcal/mol
Barrier: 45.7 ± 0.7 kcal/mol

Reactant: C[C@@H]1CC(=C=S)[C@H](S)S1
Product: CC1CC2=[C-][SH+]SC2S1
Reaction energy: +37.5 ± 0.6 kcal/mol
Barrier: 51.9 ± 0.7 kcal/mol

Reactant: C[C@@H]1CC(=C=S)[C@H](S)S1
Product: C=CCC(=C=S)C(S)S
Reaction energy: +22.9 ± 0.6 kcal/mol
Barrier: 70.6 ± 0.6 kcal/mol

Reactant: C[C@@H]1CC(=C=S)[C@H](S)S1
Product: S=C=C1CCCSC1S
Reaction energy: +1.8 ± 0.6 kcal/mol
Barrier: 91.9 ± 0.6 kcal/mol

---

Reactant: COC[N+]#C/C=C/C1CO1
Product: C[OH+]CN=C=C=CC1CO1
Reaction energy: +34.4 ± 0.7 kcal/mol
Barrier: 47.2 ± 0.7 kcal/mol

Reactant: COC[N+]#C/C=C/C1CO1
Product: C=O.C[N+]#C/C=C/C1CO1
Reaction energy: -1.2 ± 0.7 kcal/mol
Barrier: 60.8 ± 0.8 kcal/mol

---

Reactant: NOC(C=S)=C(N)N
Product: N=C(N)/C(=C\S)ON
Reaction energy: +7.4 ± 0.6 kcal/mol
Barrier: 10.6 ± 0.6 kcal/mol

Reactant: NOC(C=S)=C(N)N
Product: N.N=C(N)C(=O)C=S
Reaction energy: -22.1 ± 0.6 kcal/mol
Barrier: 25.6 ± 2.1 kcal/mol